Calculated start, saddle point and product (gas phase, no zero-point energy; ±0.7 kcal/mol)

O=CCN(C=O)CC=O → O=CN1CCOC(=O)C1

Start (Å)
C -0.786 -0.402 1.112
N -0.538 -0.230 -0.298
C -1.451 0.349 -1.126
O -1.284 0.502 -2.316
C 0.684 -0.753 -0.877
C 0.145 0.417 1.988
O 0.417 0.105 3.117
C 1.766 0.303 -0.980
O 2.937 0.060 -0.848
H -1.805 -0.066 1.327
H -0.713 -1.448 1.410
H -2.364 0.663 -0.601
H 0.461 -1.091 -1.891
H 1.051 -1.593 -0.288
H 0.546 1.339 1.526
H 1.404 1.322 -1.201

Saddle point (Å), 53.8 kcal/mol above the start
C -0.888 0.141 0.914
N -0.619 -0.459 -0.393
C -1.514 -0.350 -1.416
O -1.301 -0.686 -2.560
C 0.736 -0.842 -0.695
C 0.433 0.690 1.419
O 1.319 -0.215 1.719
C 1.704 0.167 -0.119
O 2.820 0.474 -0.295
H -1.645 0.917 0.802
H -1.222 -0.608 1.633
H -2.472 0.070 -1.084
H 0.852 -0.836 -1.778
H 1.004 -1.815 -0.289
H 0.416 1.635 1.973
H 0.844 1.193 0.221

Product (Å), -21.8 kcal/mol from the start
C -0.809 0.129 0.881
N -0.559 -0.367 -0.448
C -1.461 -0.285 -1.460
O -1.259 -0.666 -2.593
C 0.754 -0.919 -0.689
C 0.246 1.157 1.201
O 1.566 0.608 1.096
C 1.862 -0.309 0.151
O 2.994 -0.672 0.014
H -1.799 0.581 0.918
H -0.773 -0.687 1.608
H -2.409 0.171 -1.138
H 1.008 -0.786 -1.738
H 0.778 -1.994 -0.487
H 0.163 1.513 2.224
H 0.165 2.004 0.518

Bond lengths, start to saddle to product (Å; atoms in order): C8–H16 1.10, 1.38, 2.89; C6–H16 3.55, 1.36, 1.09; O7–C8 4.32, 1.92, 1.35